Isomers by computed energy, kcal/mol (gas phase, electronic energies; best shapes found; from a machine-learned potential)

C#C/C(=C\CC)CN  0.0
C=C=C(/C=C\C)CN  1.1 ± 0.6
C=C1/C(=C/CC)C1N  15.9 ± 0.6

---

NC(=O)C/C([O-])=C/C(=O)CF  0.0
N/C([O-])=C\C(=O)CC(=O)CF  5.9 ± 0.8
N=C(O)C/C([O-])=C/C(=O)CF  15.5 ± 0.8
NC(=O)CC(=O)C/C([O-])=C/F  18.0 ± 0.8
C=C([O-])C(C(N)=O)C(=O)CF  18.4 ± 0.8
N=C([O-])CC(=O)CC(=O)CF  19.4 ± 0.8

---

C=C1CC=C1C(C)C=O  0.0
C#C/C(=C\C)C(C)C=O  3.8 ± 0.4
C=C=C(C=C)C(C)C=O  3.9 ± 0.4
C#C[C@@]1(C=C)[C@@H](C)[C@H]1O  24.0 ± 0.4
C=CC#CCO/C=C\C  25.2 ± 0.4
C=C1C2=CCO[C@H]1[C@@H]2C  51.7 ± 0.4

---

CC(N)NC(=O)/N=C/C=O  0.0
C/C(N)=N\C(O)=N/CC=O  1.3 ± 0.7
CC(N)/N=C(O)\N=C\C=O  18.2 ± 0.7